Partners for CC(=O)NC1C=CCC1: lowest calculated barriers found (gas phase, no zero-point energy; relative to separate molecules; closed-shell steps only; machine-learned potential, ±3 kJ/mol)

| partner | products | barrier (kJ/mol) | reaction energy (kJ/mol) |
|---|---|---|---|
| hydrazoic acid | CC(=O)N[C@H]1CC[C@H]2N=NN[C@H]21 | 75 | -117 |
| hydrogen bromide | CC(=O)N[C@H]1CCC[C@H]1Br | 104 | -90 |
| vinyl alcohol | CC(=O)N[C@H]1CCC[C@@H]1CC=O | 126 | -130 |
| methanol | CO[C@](C)(O)N[C@@H]1C=CCC1 | 153 | 24 |
| methylamine | CN[C@H]1CC[C@@H](NC(C)=O)C1 | 192 | -73 |
| hydroxylamine | CC(=O)N[C@H]1CC[C@H](NO)C1 | 205 | -81 |